Loss of propene, calculated (gas phase, no zero-point energy; products apart, ions in contact; closed-shell steps only)

reaction energy, barrier in kJ/mol
C=NC(O)(CC)C(=C)C → C=CC.C=NC(=O)CC: 37 ± 3, 353 ± 3
C=C(CC)N(C)C(C)C → C=C(CC)NC.C=CC: 73 ± 3, 319 ± 3
C=C(C)C(=S)OCCC → C=C(C)C(O)=S.C=CC: 64 ± 3, 278 ± 3
C#CC(=C)C(=O)C(C)C → C#CC(C)=C=O.C=CC: 130 ± 2, 284 ± 2
C=CCC(N)(CC)CCC → C=CC.CCCC(=N)CC: 60 ± 3, 212 ± 3
C=C(CC)N(C)C(C)C → C=CC.CC/C(C)=N\C: 63 ± 3, 226 ± 3
C=NC(O)(C#CC#N)CCC → C=CC.C=NC(O)=C=CC#N: 100 ± 3, 250 ± 3
CC(C)CC(=O)C([O-])C(=O)O → C=C([O-])C(O)C(=O)O.C=CC: 83 ± 2, 192 ± 2
C=C(C)C(=S)OCCC → C=C(C)C(=O)S.C=CC: 59 ± 3, 199 ± 3
C/C=N\C=C\OC(C)C → C/C=N\C=C\O.C=CC: 81 ± 3, 276 ± 3